Lowest calculated barriers found (electronic energies, gas phase; products apart; closed-shell steps only)

From C/N=C/NC(C)=O

| product | barrier (kcal/mol) | reaction energy (kcal/mol) |
|---|---|---|
| C=C([O-])/[NH+]=C\NC | 40.4 ± 0.5 | +37.3 ± 0.5 |
| C/N=C/N=C(\C)O | 45.4 ± 0.5 | +14.3 ± 0.5 |
| CN/C=N/C(C)=O | 45.8 ± 0.5 | +2.2 ± 0.5 |
| C/N=C/OC(C)=N | 60.9 ± 0.5 | +19.9 ± 0.5 |
| C=C(O)N/C=N/C | 75.7 ± 0.5 | +21.9 ± 0.5 |

From N#CC/C=N/CC1CC1

| product | barrier (kcal/mol) | reaction energy (kcal/mol) |
|---|---|---|
| N#C/C=C\NCC1CC1 | 59.3 ± 0.6 | -4.4 ± 0.6 |
| C=CCC(CC#N)N=C | 62.5 ± 0.6 | -5.3 ± 0.6 |
| C1=CC1.C=NCCC#N | 74.3 ± 0.6 | +53.6 ± 0.6 |
| C1=NC1/C=N/CC1CC1 | 81.1 ± 2.1 | +41.5 ± 0.6 |
| C#N.C=C/N=C/C1CC1 | 86.0 ± 0.6 | +23.9 ± 0.6 |

From O/C=N/CCO

| product | barrier (kcal/mol) | reaction energy (kcal/mol) |
|---|---|---|
| O=CNCCO | 36.3 ± 0.4 | -12.3 ± 0.4 |
| OC1NCCO1 | 59.2 ± 0.5 | -1.9 ± 0.4 |
| C=NCO.C=O | 62.9 ± 0.4 | +35.3 ± 0.4 |
| O=CC/N=C/O.[H][H] | 92.6 ± 0.4 | +27.4 ± 0.4 |
| C/N=C/O.C=O | 101.8 ± 0.4 | +21.1 ± 0.4 |

From C/N=C\c1ccc(N)cc1

| product | barrier (kcal/mol) | reaction energy (kcal/mol) |
|---|---|---|
| C=N/C=C1/C=CC(N)=CC1 | 50.0 ± 0.7 | +26.7 ± 0.7 |